Calculated relative energies of isomers, kcal/mol (gas phase, electronic energies; best shapes found; from a machine-learned potential, ±0.5 kcal/mol)

| isomer | energy |
|---|---|
| CO/C(C)=N/C(C)O | 0.0 |
| COC(C)NCC=O | 11.2 |
| CO[C@@H](C)N1C[C@H]1O | 30.4 |
| [CH2-]/[N+](=C\O)C(C)OC | 53.0 |

| isomer | energy |
|---|---|
| C/C=C(\S)CC(=O)F | 0.0 |
| C=C(S)C(C)C(=O)F | 1.6 |
| C[C@@H]1C(=S)C[C@@]1(O)F | 17.5 |
| CC1=C(S)CC1(O)F | 21.3 |

| isomer | energy |
|---|---|
| NC1CC(=S)CO1 | 0.0 |
| N/C=C/C(=S)CO | 2.4 |
| N/C=C/C(S)=C\O | 8.4 |
| N=CCC(=S)CO | 10.2 |
| N/C=C/C1(S)CO1 | 25.3 |
| NC=C=C(S)CO | 29.3 |

| isomer | energy |
|---|---|
| CB1NC1(C)CF | 0.0 |
| CBC1(CF)CN1 | 24.4 |
| C=[NH+]/C(=[BH-]\C)CF | 24.9 |
| C[BH2-][N+]1=C(CF)C1 | 50.1 |
| C=[BH-]C1(CF)C[NH2+]1 | 55.9 |